Loss of hydrogen chloride, calculated (gas phase, no zero-point energy; products apart; closed-shell steps only; machine-learned potential, ±2 kJ/mol)

barrier, reaction energy in kJ/mol
CCC(C)(C)C(Cl)(CO)SC>>CCC(C)(C)/C(=C\O)SC.Cl  132  58
C=C=C1CCC(Cl)O1>>C=C=C1CC=CO1.Cl  187  85
CO[C@]1(Cl)C(O)=CC[C@@H]1F>>COC1=C(O)C=CC1F.Cl  191  102
C=C=C(C)C(C)(C)C(Cl)PC>>C=C=C(C)C(C)(C)/C=P/C.Cl  201  70
CC(Cl)CC(=O)NCF>>C/C=C/C(=O)NCF.Cl  234  81
O=C/C=C\CCl>>C=CC=C=O.Cl  243  57
C/C=C(\Cl)CCC>>CC=C=CCC.Cl  278  132
O[C@]1(Br)CC[C@@H]1Cl>>Cl.OC1(Br)C=CC1  290  108
O=C(Cl)CCCF>>Cl.O=C1CCC1F  299  127
C/C=C(\Cl)CCC>>CC=C1CCC1.Cl  370  110